Calculated relative energies of isomers, kJ/mol (gas phase, electronic energies; best shapes found; ±2 kJ/mol)

CCC1(Cl)OCCO1 < CC1(CCl)OCCO1 < CC1(Cl)COCCO1 < C[C@H]1OCCO[C@H]1Cl < C/C(=C\Cl)OCCO < C/C(=C/Cl)OCCO < C=C(CCl)OCCO
0, 22, 24, 30, 81, 89, 90

C=CC(CO)/C(Cl)=N/C#N < C=C1[C@H](CO)[C@]1(Cl)N=C=N < OC[C@H]1[C@@H]2CN=C=N[C@]12Cl < OC[C@H]1[C@@H]2CN=C=N[C@@]12Cl
0, 124, 157, 324

C=N/C(C#CCNC)=C\S < C=NC1(C#CCNC)CS1 < C/N=C(/C#CCNC)C=S < CNCC1=C=C2C(S1)N2C
0, 25, 31, 256

CC#C/C(Cl)=C(\C)F < CC#C/C(Cl)=C(/C)F < CC#C[C@]1(Cl)C[C@@H]1F
0, 3, 68

CO[C@H]1C(=O)OC(=S)[C@@]1(O)Cl < COC(C(=O)Cl)C(=O)C(=O)S < COC(C(=O)O)C(=O)C(=S)Cl ≈ CO[C@H]1C(=O)O[C@@](S)(Cl)C1=O
0, 20, 30, 30

C=C(Cl)C(C)C=O < C=C1O[C@H](Cl)[C@H]1C < C=C=C(C)C(O)Cl < CC1=[O+][C-](Cl)C1C
0, 51, 73, 250